Easiest reactions found, calculated (gas phase, no zero-point energy; relative to separate molecules; closed-shell steps only)

reactant: CCNP(C)O.OC1CCN1O
product: CCN(CC(O)N(C)O)P(C)O
reaction energy: -67 ± 4 kJ/mol
barrier: 375 ± 9 kJ/mol